Easiest reactions found, calculated (gas phase, electronic energies; relative to separate molecules; products in contact)

{
 "reactant": "C=C=COC.O=[O+][O-]",
 "reactions_kcal_mol": [
  {
   "product": "C=C1OOOC1OC",
   "barrier": 2.2,
   "reaction_energy": -74.0,
   "error": 0.4,
   "type": "[3+2] cycloaddition"
  }
 ]
}

---

{
 "reactant": "C=C=CC=O.O=[O+][O-]",
 "reactions_kcal_mol": [
  {
   "product": "C=C1OOOC1C=O",
   "barrier": 7.5,
   "reaction_energy": -62.4,
   "error": 0.5,
   "type": "[3+2] cycloaddition"
  },
  {
   "product": "O=C/C=C1\\COOO1",
   "barrier": 9.3,
   "reaction_energy": -69.9,
   "error": 0.7,
   "type": "[3+2] cycloaddition"
  },
  {
   "product": "C=C=CC(=O)OOO",
   "barrier": 16.6,
   "reaction_energy": -62.0,
   "error": 2.1,
   "type": "addition"
  }
 ]
}

---

{
 "reactant": "C=C=CCC.O=[O+][O-]",
 "reactions_kcal_mol": [
  {
   "product": "C=C1OOOC1CC",
   "barrier": 4.5,
   "reaction_energy": -70.7,
   "error": 0.5,
   "type": "[3+2] cycloaddition"
  },
  {
   "product": "CC/C=C1\\COOO1",
   "barrier": 5.9,
   "reaction_energy": -67.2,
   "error": 0.8,
   "type": "[3+2] cycloaddition"
  },
  {
   "product": "CC/C=C1/COOO1",
   "barrier": 6.8,
   "reaction_energy": -67.7,
   "error": 0.5,
   "type": "[3+2] cycloaddition"
  }
 ]
}

---

{
 "reactant": "C=C=CS.O=[O+][O-]",
 "reactions_kcal_mol": [
  {
   "product": "C=C1OOOC1S",
   "barrier": 2.1,
   "reaction_energy": -68.7,
   "error": 0.5,
   "type": "[3+2] cycloaddition"
  },
  {
   "product": "C=C=C[S-].O=[O+]O",
   "barrier": 12.0,
   "reaction_energy": -7.3,
   "error": 2.1,
   "type": "hydrogen transfer between molecules"
  }
 ]
}

---

{
 "reactant": "C=C=CCCO.O=[O+][O-]",
 "reactions_kcal_mol": [
  {
   "product": "C=C1OOOC1CCO",
   "barrier": 4.6,
   "reaction_energy": -69.1,
   "error": 0.4,
   "type": "[3+2] cycloaddition"
  },
  {
   "product": "OCC/C=C1/COOO1",
   "barrier": 7.4,
   "reaction_energy": -67.3,
   "error": 1.0,
   "type": "[3+2] cycloaddition"
  },
  {
   "product": "C=C=CC(CO)OOO",
   "barrier": 20.3,
   "reaction_energy": -43.8,
   "error": 2.0,
   "type": "addition"
  }
 ]
}

---

{
 "reactant": "C=C=CO.O=[O+][O-]",
 "reactions_kcal_mol": [
  {
   "product": "C=C1OOOC1O",
   "barrier": 1.6,
   "reaction_energy": -75.8,
   "error": 0.3,
   "type": "[3+2] cycloaddition"
  },
  {
   "product": "O/C=C1\\COOO1",
   "barrier": 5.4,
   "reaction_energy": -66.0,
   "error": 0.4,
   "type": "[3+2] cycloaddition"
  }
 ]
}

---

{
 "reactant": "C=C=CNC(C)=O.O=[O+][O-]",
 "reactions_kcal_mol": [
  {
   "product": "C=C1OOOC1NC(C)=O",
   "barrier": 1.4,
   "reaction_energy": -70.9,
   "error": 0.8,
   "type": "[3+2] cycloaddition"
  }
 ]
}

---

{
 "reactant": "C=C=CCC#N.O=[O+][O-]",
 "reactions_kcal_mol": [
  {
   "product": "C=C1OOOC1CC#N",
   "barrier": 5.3,
   "reaction_energy": -69.8,
   "error": 1.2,
   "type": "[3+2] cycloaddition"
  },
  {
   "product": "N#CC/C=C1/COOO1",
   "barrier": 7.3,
   "reaction_energy": -67.7,
   "error": 1.3,
   "type": "[3+2] cycloaddition"
  }
 ]
}